Calculated relative energies of isomers, kJ/mol (electronic energies, gas phase; best shapes found)

| isomer | energy |
|---|---|
| C[C@H]1C[Si@H](C)[C@H](S)O1 | 0 |
| C[C@H]1C[Si@H](C)CSO1 | 9 ± 2 |
| C[C@H](O)C[Si@H](C)C=S | 38 ± 2 |
| CC(O)C/[Si](C)=C/S | 101 ± 2 |

| isomer | energy |
|---|---|
| CC/C=C(\C)OCC | 0 |
| C=C(C)C(C)OCC | 8 ± 1 |
| C=CCC(C)OCC | 23 ± 1 |
| CCOC(C)C1CC1 | 44 ± 1 |

| isomer | energy |
|---|---|
| CN1NC(N)CC1=O | 0 |
| CN(N)C(=O)CC=N | 50 ± 2 |
| CN(N)C(=N)CC=O | 85 ± 2 |
| CN(N)/C(O)=C\C=N | 120 ± 2 |
| C[NH+](N)/C([O-])=C/C=N | 169 ± 2 |

| isomer | energy |
|---|---|
| C/N=C(C)/C(C)=C\C(C)C | 0 |
| CN/C(C)=C(/C)C=C(C)C | 1 ± 3 |
| CNC1(C)C/C1=C\C(C)C | 104 ± 3 |

| isomer | energy |
|---|---|
| C=C=C1CCBN1 | 0 |
| C#CC1CCBN1 | 20 ± 2 |
| C#CC1(BN)CC1 | 56 ± 2 |
| C#CC1=CC[BH2-][NH2+]1 | 148 ± 2 |
| C#CC12CC[BH-]1[NH2+]2 | 203 ± 2 |

| isomer | energy |
|---|---|
| C[C@H]1CC=C(F)[C@@]1(C)CO | 0 |
| CC[C@]1(C)C(F)=CC[C@@H]1O | 3 ± 3 |
| CCC1(CO)CCC=C1F | 13 ± 3 |
| C=C1OC[C@](C)(CC)[C@H]1F | 20 ± 3 |
| CCC1(C)COC(C)=C1F | 27 ± 3 |
| C=C=C(F)C(C)(CC)CO | 144 ± 3 |

| isomer | energy |
|---|---|
| CC1=NC(=S)C1(C)O | 0 |
| CC(=C=S)/C(C)=N/O | 95 ± 2 |
| CC1=C(C)N(O)C1=S | 148 ± 2 |
| C[C@H]1C(=S)N2O[C@]12C | 183 ± 2 |
| C=C1C(C)=C(S)N1O | 198 ± 2 |
| CC1=C(S)C1(C)N=O | 266 ± 3 |

| isomer | energy |
|---|---|
| CC[C@@H]1[C@@H](Cl)ONP1OCS | 0 |
| CC[C@](OCS)(P=N)[C@H](O)Cl | 18 ± 3 |
| CCC(=O)C(Cl)ONPCS | 110 ± 3 |
| CC[C@]1(OCS)PNO[C@@H]1Cl | 138 ± 3 |

| isomer | energy |
|---|---|
| CC1(C)NC1=S=O | 0 |
| CC(C)C1=NOS1 | 37 ± 2 |
| CC(C)C#[N+]O[S-] | 249 ± 2 |

| isomer | energy |
|---|---|
| CC(=O)C1COCO1 | 0 |
| C/C(O)=C1\COCO1 | 34 ± 1 |
| C[C@@]1(O)[C@H]2OCO[C@H]21 | 122 ± 1 |